Calculated relative energies of isomers, kcal/mol (gas phase, electronic energies; best shapes found; machine-learned potential, ±0.7 kcal/mol)

CC1=CCC(OC(C)C)=N1 < CC1C=CC(OC(C)C)=N1 < CC1=NC(OC(C)C)=CC1
0.0, 0.9, 6.9